Calculated reactions and barriers (gas phase, no zero-point energy; products apart)

FC(=[CH2:1])[CH:2]1C[N:3]1[CH3:4]>>F/C([CH3:1])=[CH:2]/C[N:3]=[CH2:4]
broken C2–N3, C4–H5; formed C1–H5
reaction energy -58 ± 2 kJ/mol   barrier 141 ± 2 kJ/mol

FC(=[CH2:1])[CH:2]1C[N:3]1[CH3:4]>>F/C([CH3:1])=[CH:2]\C[N:3]=[CH2:4]
broken C2–N3, C4–H5; formed C1–H5
reaction energy -64 ± 2 kJ/mol   barrier 194 ± 2 kJ/mol

C=C(F)[CH:1]1N(C)[CH2:2]1>>C=C(F)[CH-:1][N+](C)=[CH2:2]
broken C1–C2
reaction energy 62 ± 2 kJ/mol   barrier 196 ± 2 kJ/mol

C=C(F)[CH:1]1C[N:2]1[CH3:3]>>C=C(F)[CH2:1]C[N:2]=[CH2:3]
broken C1–N2, C3–H4; formed C1–H4
reaction energy -61 ± 2 kJ/mol   barrier 252 ± 9 kJ/mol

CN1CC1[C:2](=[CH2:1])[F:3]>>CN1CC1[C:2]#[CH:1].[FH:3]
broken C1–H4, C2–F3; formed F3–H4
reaction energy 119 ± 2 kJ/mol   barrier 318 ± 2 kJ/mol

C=[C:1]([F:2])[CH:3]1CN1C>>C=[C:1]=[C:3]1CN1C.[FH:2]
broken C1–F2, C3–H4; formed F2–H4
reaction energy 152 ± 2 kJ/mol   barrier 357 ± 2 kJ/mol